Isomers by computed energy, kcal/mol (gas phase, no zero-point energy; best shapes found; machine-learned potential)

| isomer | energy |
|---|---|
| CNCC1=NOCC1 | 0.0 |
| C=C/C(CNC)=[NH+]\[O-] | 16.6 ± 0.6 |
| C=CC(/C=N/C)NO | 20.4 ± 0.6 |
| C=CC(CNC)N=O | 29.5 ± 0.6 |

| isomer | energy |
|---|---|
| C/C=C1/C=C(S)C=C(CO)O1 | 0.0 |
| OCC1=CC(S)=CC2(CC2)O1 | 15.7 ± 0.8 |
| CC=C=C/C(S)=C\C(=O)CO | 20.8 ± 0.8 |
| C/C=C1/C=C([S-])CC(CO)=[O+]1 | 38.8 ± 2.2 |

| isomer | energy |
|---|---|
| C=CO[Si](=S)C(=C)C | 0.0 |
| C#C[Si](O)(S)C(=C)C | 1.0 ± 0.6 |
| C=C(C)[Si](=S)C(C)=O | 21.5 ± 0.6 |
| C=C(C)[Si](=S)C(=C)O | 24.9 ± 0.6 |
| C=C(C)[Si]1(S)OC1=C | 26.2 ± 0.6 |
| C=C1O[Si]12SC2(C)C | 37.4 ± 0.6 |

| isomer | energy |
|---|---|
| C=C1CO/C1=C/C | 0.0 |
| C=CC1=C(C)CO1 | 2.1 ± 0.3 |
| C/C=C1\OC=C1C | 3.0 ± 0.3 |
| CC12CC=C1OC2 | 40.7 ± 0.3 |

| isomer | energy |
|---|---|
| CC(C)=CC(F)(F)C=S | 0.0 |
| CC(F)C/C=C(/F)C=S | 1.2 ± 0.6 |
| CC/C=C/C(F)(F)C=S | 2.1 ± 0.6 |
| C[C@@H]1C[C@H]1C(F)(F)C=S | 5.5 ± 0.6 |

| isomer | energy |
|---|---|
| CNC1(C(N)N)SSC1=O | 0.0 |
| CNOC(=S)C(S)=C(N)N | 33.0 ± 0.7 |
| CNOC(=S)C(=S)C(N)N | 54.6 ± 0.7 |
| CNO/C(S)=C(\[S-])C(N)=[NH2+] | 56.0 ± 0.7 |